Computed activation energies (gas phase, electronic energies; ±3 kJ/mol)

CS/C([O-])=C/OC(F)(F)F
- CSC=C=O.[O-]C(F)(F)F: barrier 133 kJ/mol

CC[C@H](O)O[C@H](Cl)C=N
- CCC=O.N=CC(O)Cl: barrier 198 kJ/mol
- CC[C@H]1O[C@H](Cl)[C@H](N)O1: barrier 211 kJ/mol
- CCC(=O)O.N/C=C\Cl: barrier 248 kJ/mol
- C/C=C\OC(Cl)C=N.O: barrier 313 kJ/mol  (loss of water)
- C#N.Cl.[CH]OC(O)CC: barrier 329 kJ/mol
- C/C=C/OC(Cl)C=N.O: barrier 341 kJ/mol  (loss of water)
- CC.N=CC(Cl)OC=O: barrier 391 kJ/mol  (loss of ethane)